Calculated reactions (gas phase, electronic energies; relative to separate molecules; closed-shell steps only; from a machine-learned potential)

Reactant: C=NC(O)(O)C[SiH3]
Product: C=N.O=C(O)C[SiH3]
Barrier: 39.4 ± 0.5 kcal/mol

Reactant: C=NC(O)(O)C[SiH3]
Product: C=NC(=O)C[SiH3].O
Barrier: 42.7 ± 0.5 kcal/mol

Reactant: C=NC(O)(O)C[SiH3]
Product: C=NC(=C)O.O[SiH3]
Barrier: 44.1 ± 0.5 kcal/mol

Reactant: C=NC(O)(O)C[SiH3]
Product: C=C(O)O.C=N[SiH3]
Barrier: 44.2 ± 0.5 kcal/mol

Reactant: C=NC(O)(O)C[SiH3]
Product: C=[SiH2].CN=C(O)O
Barrier: 60.7 ± 0.5 kcal/mol

Reactant: C=NC(O)(O)C[SiH3]
Product: C=NC(=O)O.C[SiH3]
Barrier: 77.0 ± 0.5 kcal/mol

Reactant: CSCC1=C(O)NO1
Product: CSCC(=O)C(=N)O
Barrier: 18.7 ± 2.1 kcal/mol

Reactant: CSCC1=C(O)NO1
Product: C=C1ONC1=O.CS
Barrier: 31.3 ± 0.6 kcal/mol

Reactant: CSCC1=C(O)NO1
Product: CSCC(=C=O)ON
Barrier: 64.5 ± 0.6 kcal/mol

Reactant: S=C1OCOCO1
Product: C=O.C=O.O=C=S
Barrier: 38.0 ± 0.5 kcal/mol

Reactant: S=C1OCOCO1
Product: S[C@]12OCO[C@H]1O2
Barrier: 80.3 ± 0.5 kcal/mol

Reactant: C/C=C/C(F)=S.C/C=C/SCF
Product: C[C@H]1[C@H](SCF)SC(F)=C[C@H]1C
Barrier: 13.8 ± 0.8 kcal/mol

Reactant: C/C=C/C(F)=S.C/C=C/SCF
Product: C=C[C@H](SCF)[C@H](C)CC(F)=S
Barrier: 27.4 ± 0.9 kcal/mol

Reactant: C/C=C/C(F)=S.C/C=C/SCF
Product: C=C[C@H](C(F)=S)[C@@H](CC)SCF
Barrier: 31.9 ± 0.8 kcal/mol

Reactant: C/C=C/C(F)=S.C/C=C/SCF
Product: C=C[C@H](SCF)S[C@H](F)/C=C/C
Barrier: 33.9 ± 0.8 kcal/mol

Reactant: C/C=C/C(F)=S.C/C=C/SCF
Product: C/C=C(/SCF)S/C(F)=C\CC
Barrier: 42.7 ± 0.9 kcal/mol

Reactant: C/C=C/C(F)=S.C/C=C/SCF
Product: CC(/C=C(/F)S)C/C=C/SCF
Barrier: 46.9 ± 0.9 kcal/mol

Reactant: NC1C=C1CCl
Product: C=C=CC=N.Cl
Barrier: 25.2 ± 0.4 kcal/mol

Reactant: NC1C=C1CCl
Product: ClC=C1C=C1.N
Barrier: 52.1 ± 0.4 kcal/mol

Reactant: C/C(O)=C1\CC1C
Product: C=C(O)/C(C)=C\C
Barrier: 57.9 ± 2.0 kcal/mol

Reactant: C/C(O)=C1\CC1C
Product: C.CC(=O)C1=CC1
Barrier: 82.1 ± 0.3 kcal/mol

Reactant: C/C(O)=C1\CC1C
Product: C=C=C1CC1C.O
Barrier: 83.8 ± 0.3 kcal/mol

Reactant: C/C(O)=C1\CC1C
Product: C.CC1CC1=C=O
Barrier: 91.9 ± 0.3 kcal/mol

Reactant: N=NCN.S=C1NSSS1
Product: NCN(N)SC1=NSSS1
Barrier: 8.1 ± 0.8 kcal/mol

Reactant: N=NCN.S=C1NSSS1
Product: N=NCN.SC1=NSSS1
Barrier: 9.3 ± 0.7 kcal/mol

Reactant: CCC1(C)SCCCS1
Product: C=C(CC)SCCCS
Barrier: 65.3 ± 0.7 kcal/mol

Reactant: CCC1(C)SCCCS1
Product: CCC(C)SCCC=S
Barrier: 70.9 ± 2.1 kcal/mol

Reactant: CCC1(C)SCCCS1
Product: C=CCSC(C)(S)CC
Barrier: 77.3 ± 2.1 kcal/mol

Reactant: CCC1(C)SCCCS1
Product: C[C@H]1SCCCS[C@@H]1C
Barrier: 95.2 ± 0.6 kcal/mol

Reactant: CCC1(C)SCCCS1
Product: CC1(C)CSCCCS1
Barrier: 98.5 ± 0.6 kcal/mol

Reactant: C=C(/C=C/N)SC
Product: CSC1=CC(N)C1
Barrier: 35.7 ± 0.5 kcal/mol

Reactant: C=C(/C=C/N)SC
Product: C=C(CC=N)SC
Barrier: 64.8 ± 0.5 kcal/mol

Reactant: C=C(/C=C/N)SC
Product: CS/C(C)=C\C=N
Barrier: 76.6 ± 0.5 kcal/mol

Reactant: C=C(/C=C/N)SC
Product: CS/C(C)=C/C=N
Barrier: 81.1 ± 0.6 kcal/mol

Reactant: CP(Br)C=C=O.FC(S)C1CC1
Product: CP(Br)/C=C(\O)SC(F)C1CC1
Barrier: 38.4 ± 0.8 kcal/mol

Reactant: CP(Br)C=C=O.FC(S)C1CC1
Product: CP(Br)[C@H](C=O)S[C@H](F)C1CC1
Barrier: 52.2 ± 2.2 kcal/mol

Reactant: CP(Br)C=C=O.FC(S)C1CC1
Product: CP(Br)[C@H]([C]O)S[C@H](F)C1CC1
Barrier: 53.5 ± 0.8 kcal/mol

Reactant: C[BH-](C)OC(=[NH2+])Cc1ccc(N)cc1
Product: C[BH-](C)[OH+]/C(N)=C/c1ccc(N)cc1
Barrier: 71.2 ± 1.0 kcal/mol

Reactant: C1=NSCS1
Product: [C-]#[N+]SCS
Barrier: 58.9 ± 0.3 kcal/mol

Reactant: C1=NSCS1
Product: [CH-]1SCN=[S+]1
Barrier: 68.8 ± 0.4 kcal/mol

Reactant: C1=NSCS1
Product: S=CN1CS1
Barrier: 72.3 ± 0.3 kcal/mol

Reactant: C1=NSCS1
Product: C=S.N=C=S
Barrier: 74.2 ± 0.4 kcal/mol

Reactant: C1=NSCS1
Product: C1SN2SC12
Barrier: 85.2 ± 2.1 kcal/mol